Calculated relative energies of isomers, kcal/mol (gas phase, electronic energies; best shapes found; machine-learned potential, ±0.2 kcal/mol)

C/C=C\C=[O+]\C  0.0
C[O+]=C1CCC1  3.5
C/[O+]=C/C1CC1  4.8
C[O+]1C=CCC1  9.4
C=[O+]CC1CC1  23.4
C=C[CH+]COC  27.8
C=C([CH2+])COC  36.5
COC1C[CH+]C1  51.0